Isomers, calculated energies in eV (gas phase, no zero-point energy; best shapes found; machine-learned potential, ±0.03 eV)

C=C1CSC(Br)=C1C(C)(O)[SiH3]  0.00
C=C1CS[C@@H](Br)[C@]12[SiH2][C@]2(C)O  0.37
C[C@@](O)([SiH3])C1=C2CS[C@]1(Br)C2  3.06

---

C=CCCC(P)CPF  0.00
C[C@@H]1C[C@H]1[C@H](P)CPF  0.14
CC1CC2C(P)C[PH]12F  0.40

---

COC(=C=C(C)C)N=N  0.00
COC(C)(C)C#CN=N  0.42
COC1(C)CC1=C=NN  0.60

---

O=C1NC[C@@H]2[C@@H](Cl)P(O)N12  0.00
O=C1NC[C@@H]2[C@@H](Cl)P1N2O  2.78
OC1=NC[C@@H]2[C@@H](Cl)P1N2O  3.20
O=C(NC/C=N/O)/P=C/Cl  3.29
O=C1NCC2C(Cl)P1[NH+]2[O-]  3.57

---

CC/C(C)=C(\Br)C#N  0.00
CC[C@@H]1C[C@@]1(Br)C#N  0.49
C=C(CC)C(Br)=C=N  1.17
C/C=C(/C)C(Br)=C=N  1.18
CC1(C(Br)=C=N)CC1  1.53

---

COCC(=N)/C=C\S  0.00
COCC(=N)C1CS1  0.12
C=C(S)C(=N)COC  0.18
COCC(=N)CC=S  0.22
COCC1(N)C=CS1  0.35
COC/C(N)=C1\CS1  0.55